Calculated reaction energies (gas phase, electronic energies; products apart; machine-learned potential, ±0.6 kcal/mol)

reaction, reaction energy (kcal/mol)
C=C(C(C)CC)N(C)O >> CCC(C)/C(C)=[N+](\C)[O-]  -4.8
C=C(C(C)CC)N(C)O >> C/C=C(/C)N(C)O.C=C  25.9
C=C(C(C)CC)N(C)O >> C/C=C(\C)N(C)O.C=C  25.6
C=C(C(C)CC)N(C)O >> C=NC(=C)C(C)CC.O  -23.8
C=C(C(C)CC)N(C)O >> CC[C@H](C)[C@@]1(C)ON1C  1.2
C=C(C(C)CC)N(C)O >> C[C@H]1CCC[C@@H]1N(C)O  -14.2
C=CN(CO)/N=C(/C)Cl >> C/C=N/N=C(/C)Cl.C=O  7.5
C=CN(CO)/N=C(/C)Cl >> C=C[N-]/[NH+]=C(/C)Cl.C=O  39.3
C=CN(CO)/N=C(/C)Cl >> C/C=N\N=C(\C)Cl.C=O  9.3
C=CN(CO)/N=C(/C)Cl >> C=CN/N=C(/C)Cl.C=O  12.9
C=CN(CO)/N=C(/C)Cl >> C=C/N=N/C(C)Cl.C=O  21.2
C=CN(CO)/N=C(/C)Cl >> C=CN(CO)NC(=C)Cl  8.0
COC1(F)CC(=N)C1(C)C >> COC1=CC(=N)C1(C)C.F  15.1
COC1(F)CC(=N)C1(C)C >> C=C=N.COC(F)=C(C)C  34.4
COC1(F)CC(=N)C1(C)C >> COC1(F)C=C(N)C1(C)C  2.5
COC1(F)CC(=N)C1(C)C >> COC(F)(CC#N)C(C)C  -18.7